Computed reactions and their energies (gas phase, no zero-point energy; relative to separate molecules; products apart, ions in contact; closed-shell steps only; from a machine-learned potential)

reactant: BC.c1ccc(-c2ccccn2)cc1
product: CBC1C=CC=C/C1=C1/CC=CC=N1
reaction energy: +22.8 ± 1.0 kcal/mol

reactant: BC.c1ccc(-c2ccccn2)cc1
product: BCC1(c2ccccc2)C=CCC=N1
reaction energy: +15.0 ± 1.0 kcal/mol

reactant: BC.c1ccc(-c2ccccn2)cc1
product: CBC1C=CC=N/C1=C1/C=CC=CC1
reaction energy: +24.1 ± 1.0 kcal/mol

---

reactant: BO.CC(C)c1ccccn1
product: CC(C)C1=CCC(BO)C=N1
reaction energy: -0.4 ± 0.8 kcal/mol

reactant: BO.CC(C)c1ccccn1
product: CC(C)[C@H]1N=CC=C[C@@H]1BO
reaction energy: +2.2 ± 0.8 kcal/mol

reactant: BO.CC(C)c1ccccn1
product: CC(C)C1=NCC=CC1BO
reaction energy: -1.5 ± 0.8 kcal/mol

reactant: BO.CC(C)c1ccccn1
product: CC(C)C1=CCC=CN1BO
reaction energy: -24.9 ± 0.8 kcal/mol

reactant: BO.CC(C)c1ccccn1
product: BO[C@H]1C=CC=N[C@@H]1C(C)C
reaction energy: +21.3 ± 0.8 kcal/mol

---

reactant: CC=C=NC.C[SiH]1CS1
product: C/C=C\N(C)[Si]1(C)CS1
reaction energy: -47.8 ± 0.6 kcal/mol

reactant: CC=C=NC.C[SiH]1CS1
product: C/C=C1/S[SiH](C)CN1C
reaction energy: -41.5 ± 0.7 kcal/mol

reactant: CC=C=NC.C[SiH]1CS1
product: C/N=C1\S[Si@H](C)C[C@@H]1C
reaction energy: -60.9 ± 0.6 kcal/mol

---

reactant: C=C(C)CN=O
product: C=C(C)/C=[NH+]\[O-]
reaction energy: -9.2 ± 0.4 kcal/mol

reactant: C=C(C)CN=O
product: CC1C=NOC1
reaction energy: -24.9 ± 0.4 kcal/mol

reactant: C=C(C)CN=O
product: C=C(C)/C=N/O
reaction energy: -20.1 ± 0.4 kcal/mol

reactant: C=C(C)CN=O
product: CC12CON1C2
reaction energy: +14.7 ± 0.4 kcal/mol

reactant: C=C(C)CN=O
product: C#CC.C=NO
reaction energy: +22.9 ± 0.4 kcal/mol

---

reactant: C#CCB(C)O.OCC1CP1
product: CB(O)C/C(O)=C\CC1CP1
reaction energy: -40.0 ± 0.8 kcal/mol

---

reactant: C1=CC2(C1)OO2.CC(=N)CCF
product: C=C(CCF)NC1CCC12OO2
reaction energy: -21.6 ± 0.8 kcal/mol

reactant: C1=CC2(C1)OO2.CC(=N)CCF
product: C/C(CCF)=N\C1CCC12OO2
reaction energy: -24.2 ± 0.8 kcal/mol

---

reactant: C=Cc1ccccn1.P
product: C/C=C1/N=CC=CC1P
reaction energy: +4.6 ± 0.6 kcal/mol

reactant: C=Cc1ccccn1.P
product: PC/C=C1\CC=CC=N1
reaction energy: +6.8 ± 0.6 kcal/mol

reactant: C=Cc1ccccn1.P
product: PCCc1ccccn1
reaction energy: -22.8 ± 0.6 kcal/mol

reactant: C=Cc1ccccn1.P
product: C=CC1(P)C=CCC=N1
reaction energy: +12.9 ± 0.7 kcal/mol

reactant: C=Cc1ccccn1.P
product: C=CC1=NCC=CC1P
reaction energy: +9.3 ± 0.7 kcal/mol

reactant: C=Cc1ccccn1.P
product: C=C[C@H]1C=C[C@H](P)C=N1
reaction energy: +13.9 ± 0.7 kcal/mol

reactant: C=Cc1ccccn1.P
product: C=CC1=CCC=CN1P
reaction energy: +8.1 ± 0.6 kcal/mol

---

reactant: CC(NC(=N)C(C)C)OCN
product: C=COCN.CC(C)C(=N)N
reaction energy: +24.2 ± 0.8 kcal/mol

reactant: CC(NC(=N)C(C)C)OCN
product: C=N.CC(O)NC(=N)C(C)C
reaction energy: +16.2 ± 0.8 kcal/mol

reactant: CC(NC(=N)C(C)C)OCN
product: C/C=N/C(=N)C(C)C.NCO
reaction energy: +21.8 ± 0.8 kcal/mol

---

reactant: C=CC(=C)OC.Cc1ccccn1
product: C=C(OC)[C@H]1C[C@]2(C)C=C[C@H]1C=N2
reaction energy: -2.8 ± 0.9 kcal/mol

reactant: C=CC(=C)OC.Cc1ccccn1
product: C=C=C(CC1C=NC(C)=CC1)OC
reaction energy: +24.9 ± 0.9 kcal/mol

---

reactant: C#Cc1ccccn1.C=P
product: C#CC1=N[C@H]2C=C[C@@H]1CP2
reaction energy: -13.3 ± 0.7 kcal/mol

reactant: C#Cc1ccccn1.C=P
product: C#C[C@]12C=C[C@H](C=N1)CP2
reaction energy: -8.9 ± 0.7 kcal/mol

reactant: C#Cc1ccccn1.C=P
product: C1=CCPC2C=CC=NC=12
reaction energy: -4.5 ± 0.7 kcal/mol

reactant: C#Cc1ccccn1.C=P
product: C#CC1=NCC=CC1P=C
reaction energy: +5.2 ± 0.7 kcal/mol

reactant: C#Cc1ccccn1.C=P
product: C#CC1(P=C)C=CCC=N1
reaction energy: +9.3 ± 0.7 kcal/mol

reactant: C#Cc1ccccn1.C=P
product: C=PC=C=C1CC=CC=N1
reaction energy: -1.3 ± 0.7 kcal/mol

---

reactant: NC(C=[N+]([O-])[O-])c1ccc(F)cc1
product: NC([C]N([O-])O)c1ccc(F)cc1
reaction energy: +32.1 ± 0.9 kcal/mol

reactant: NC(C=[N+]([O-])[O-])c1ccc(F)cc1
product: N=C(C=[N+]([O-])[O-])c1ccc(F)cc1.[H][H]
reaction energy: +9.8 ± 0.9 kcal/mol

---

reactant: CCC1(O)CO1.COC=C=NN
product: CCC(=O)CO/C(COC)=N\N
reaction energy: -53.2 ± 0.8 kcal/mol

reactant: CCC1(O)CO1.COC=C=NN
product: CC[C@]1(O)OC/C(=N\N)[C@@H]1OC
reaction energy: -62.3 ± 0.8 kcal/mol